Isomers, calculated energies in kcal/mol (electronic energies, gas phase; best shapes found; ±0.4 kcal/mol)

C#CCC[SiH2]O  0.0
O=CC1CC[SiH2]1  11.0
O/C=C1/CC[SiH2]1  21.7
CCC(=[SiH2])C=O  30.8
OC#CCC[SiH3]  49.6

O=C1CC(F)=C(O)O1  0.0
O=C=C(F)CC(=O)O  9.4
O=C=CC(F)=C(O)O  21.5
O=C(O)C1(F)CC1=O  21.6